Computed reactions, easiest found (electronic energies, gas phase; relative to separate molecules; products apart, ions in contact; from a machine-learned potential)

reactant: CN/N=C\C#N.N=C([SiH3])CO
product: C/N=N\[C@H](C#N)[C@](N)([SiH3])CO
barrier: 149 ± 3 kJ/mol
reaction energy: -28 ± 3 kJ/mol

reactant: CN/N=C\C#N.N=C([SiH3])CO
product: CNN=C=C=NC(N)([SiH3])CO
barrier: 177 ± 3 kJ/mol
reaction energy: 109 ± 3 kJ/mol

reactant: CN/N=C\C#N.N=C([SiH3])CO
product: CN/N=C\C(=N)NC(=[SiH2])CO
barrier: 223 ± 3 kJ/mol
reaction energy: 39 ± 3 kJ/mol

reactant: CN/N=C\C#N.N=C([SiH3])CO
product: CNNC=C=N[SiH2]C(=N)CO
barrier: 273 ± 3 kJ/mol
reaction energy: -13 ± 3 kJ/mol

reactant: CN/N=C\C#N.N=C([SiH3])CO
product: CNN(C=C=N)[SiH2]C(=N)CO
barrier: 297 ± 3 kJ/mol
reaction energy: -9 ± 3 kJ/mol


reactant: CN(C#N)C#N.O[C@H]1C=C[C@@H]1P
product: CN(C#N)C(=N)[C@H]1C=C(P)[C@H]1O
barrier: 113 ± 4 kJ/mol
reaction energy: -144 ± 4 kJ/mol


reactant: COCBS
product: COBCS
barrier: 195 ± 2 kJ/mol
reaction energy: -79 ± 1 kJ/mol

reactant: COCBS
product: COCB=S.[H][H]
barrier: 230 ± 1 kJ/mol
reaction energy: 88 ± 1 kJ/mol

reactant: COCBS
product: [SH2+][BH-]1COC1
barrier: 261 ± 1 kJ/mol
reaction energy: 179 ± 1 kJ/mol

reactant: COCBS
product: CO/C=B/S.[H][H]
barrier: 272 ± 1 kJ/mol
reaction energy: 248 ± 1 kJ/mol

reactant: COCBS
product: COB(C)S
barrier: 291 ± 2 kJ/mol
reaction energy: -204 ± 1 kJ/mol


reactant: CNCCC/C(F)=C(\C)CBr
product: C=C(C)C1(F)CCC[NH+]1C.[Br-]
barrier: 76 ± 3 kJ/mol
reaction energy: -73 ± 3 kJ/mol

reactant: CNCCC/C(F)=C(\C)CBr
product: CNCCC=C=C(C)CBr.F
barrier: 306 ± 3 kJ/mol
reaction energy: 109 ± 3 kJ/mol

reactant: CNCCC/C(F)=C(\C)CBr
product: CN[C@H]1CC[C@@]1(F)[C@H](C)CBr
barrier: 389 ± 3 kJ/mol
reaction energy: 6 ± 3 kJ/mol